Easiest reactions found, calculated (gas phase, electronic energies; reactants and products apart; closed-shell steps only; machine-learned potential)

C=C(C)CC(=C)CN(C)C

| product | barrier (kcal/mol) | reaction energy (kcal/mol) | kind |
|---|---|---|---|
| C=C1CCC(CN(C)C)C1 | 69.8 ± 2.1 | -13.2 ± 0.7 |  |
| C=C(C)CC1CCN(C)C1 | 77.7 ± 2.1 | -16.2 ± 0.7 |  |
| C=C(C=C(C)C)CN(C)C | 78.3 ± 0.7 | -1.2 ± 0.7 | [1,3] hydrogen shift |
| C=C(C)/C=C(/C)CN(C)C | 79.7 ± 0.7 | -1.6 ± 0.7 | [1,3] hydrogen shift |
| CC1CC=C(CN(C)C)C1 | 107.2 ± 0.7 | -16.6 ± 0.7 |  |

CN1C=NC(C)(F)C(=C=S)C1

| product | barrier (kcal/mol) | reaction energy (kcal/mol) | kind |
|---|---|---|---|
| C/N=C/N=C(/C)F.C=C=C=S | 54.3 ± 0.8 | +49.3 ± 0.8 | retro-[4+2] cycloaddition |
| C=[N+]1C=NC(C)(F)/C(=C\[S-])C1 | 56.6 ± 0.8 | +44.7 ± 2.1 | [1,5] hydrogen shift |
| C=C1C(=S)N(/C=N/C)C1(C)F | 59.2 ± 0.8 | +3.0 ± 0.8 | [3,3] sigmatropic shift |
| C=C(F)/N=C\N(C)CC=C=S | 66.7 ± 0.8 | +27.1 ± 0.8 |  |
| C=C1NC(F)N(C)CC1=C=S | 70.8 ± 0.8 | +7.9 ± 0.8 |  |
| CN1[C]NC(C)(F)C(=C=S)C1 | 74.1 ± 0.8 | +23.1 ± 0.8 | [1,2] hydrogen shift |
| C=NCC(=C=S)C(C)(F)N=C | 93.1 ± 0.8 | +26.9 ± 0.8 |  |

CC1(C(=N)N)C(=O)CSC1=O

| product | barrier (kcal/mol) | reaction energy (kcal/mol) | kind |
|---|---|---|---|
| CC1=C(O)CSC1=O.N#CN | 35.7 ± 0.8 | +19.9 ± 0.8 |  |
| C[C@]12C(=N)N[C@@]1(O)SCC2=O | 58.3 ± 0.8 | +21.7 ± 0.8 |  |
| C[C@]12C(=O)SC[C@@]1(O)N=C2N | 60.1 ± 0.8 | +12.3 ± 0.8 |  |
| CC1(C#N)C(=O)CSC1=O.N | 64.2 ± 0.8 | +17.0 ± 0.8 | loss of ammonia |

S=C1CCC12CC2

| product | barrier (kcal/mol) | reaction energy (kcal/mol) | kind |
|---|---|---|---|
| C1CC2=C(CC2)S1 | 45.2 ± 2.1 | -6.3 ± 0.5 | [1,3] shift of a group |
| C=CC1=C(S)CC1 | 54.4 ± 2.1 | -3.2 ± 0.5 |  |
| C/C=C1\CCC1=S | 55.1 ± 2.1 | -8.3 ± 0.5 |  |
| SC1=CCC12CC2 | 59.6 ± 0.5 | +10.6 ± 0.5 |  |
| CCC1=CCC1=S | 69.3 ± 2.1 | -6.4 ± 0.5 |  |

O=C=C1CCC(F)(CCl)C1

| product | barrier (kcal/mol) | reaction energy (kcal/mol) | kind |
|---|---|---|---|
| F.O=C=C1C=C(CCl)CC1 | 60.4 ± 0.7 | +11.4 ± 0.7 | loss of hydrogen fluoride |
| F.O=C=C1CC/C(=C\Cl)C1 | 60.6 ± 0.7 | +16.6 ± 0.7 | loss of hydrogen fluoride |
| F.O=C=C1CC=C(CCl)C1 | 61.3 ± 0.7 | +14.2 ± 0.7 | loss of hydrogen fluoride |
| O=C=C1C[C@H](CCl)[C@H](F)C1 | 83.8 ± 0.7 | +1.5 ± 0.7 |  |

C/N=C(C)\N=C(\Cl)CSC

| product | barrier (kcal/mol) | reaction energy (kcal/mol) | kind |
|---|---|---|---|
| C=N/C(C)=N\C(Cl)CSC | 33.3 ± 0.7 | +3.5 ± 0.7 | [1,5] hydrogen shift |

CCCC/N=C(/C)C(C)=O

| product | barrier (kcal/mol) | reaction energy (kcal/mol) | kind |
|---|---|---|---|
| CCC/C=N\[C@]1(C)O[C@H]1C | 56.2 ± 0.7 | +18.1 ± 0.7 |  |
| C=C(NCCCC)C(C)=O | 62.6 ± 0.7 | -4.4 ± 0.7 | [1,3] hydrogen shift |
| C/C=N/CCCC.C=C=O | 82.7 ± 0.7 | +24.4 ± 0.7 | loss of ketene |

C[C@]1(CCl)[C@H](O)N1F

| product | barrier (kcal/mol) | reaction energy (kcal/mol) | kind |
|---|---|---|---|
| C/C(CCl)=N/C(O)F | 26.0 ± 0.6 | -62.3 ± 0.6 |  |
| C/C(CCl)=N\C=O.F | 28.1 ± 0.6 | -55.9 ± 0.6 | loss of hydrogen fluoride |
| C/C(C=O)=N\CCl.F | 41.2 ± 2.1 | -47.5 ± 0.6 | loss of hydrogen fluoride |
| CC(C=O)(CCl)NF | 47.4 ± 0.6 | -15.1 ± 0.6 |  |
| C=C(CCl)C(O)NF | 52.0 ± 0.6 | -9.4 ± 0.6 |  |

CPOCC(C)(N)N

| product | barrier (kcal/mol) | reaction energy (kcal/mol) | kind |
|---|---|---|---|
| CPOCC(C)=N.N | 55.2 ± 0.6 | +13.3 ± 0.6 | loss of ammonia |
| C=P.CC(N)(N)CO | 65.4 ± 0.6 | +35.1 ± 0.6 |  |
| CPO/C=C(/C)N.N | 73.2 ± 0.6 | +14.4 ± 0.6 | loss of ammonia |
| C=C(N)COPC.N | 75.4 ± 0.6 | +17.3 ± 0.6 | loss of ammonia |
| CC(=N)N.COPC | 82.5 ± 2.1 | +12.8 ± 0.6 |  |

CC1=NNCN=C1F

| product | barrier (kcal/mol) | reaction energy (kcal/mol) | kind |
|---|---|---|---|
| C=N/C(F)=C(/C)N=N | 37.1 ± 0.6 | +28.9 ± 0.6 | ring opening |
| CC1[N-]NC=[N+]=C1F | 42.9 ± 0.6 | +15.9 ± 0.6 | hydrogen shift |
| CC1=C(F)NCN=N1 | 58.1 ± 0.6 | +12.7 ± 0.6 | [1,5] hydrogen shift |
| CC1=C(F)N=CNN1 | 58.1 ± 0.6 | +12.2 ± 0.6 | [1,5] hydrogen shift |
| C[C-]1[NH+]=NCN=C1F | 63.8 ± 0.6 | +17.7 ± 0.6 | [1,2] hydrogen shift |
| C=C1NNCN=C1F | 75.0 ± 0.6 | +10.8 ± 0.6 | [1,3] hydrogen shift |

C#CC1=CCC1.C/C=C(/N)OC

| product | barrier (kcal/mol) | reaction energy (kcal/mol) | kind |
|---|---|---|---|
| C=C(C1=CCC1)C(C)C(=N)OC | 26.2 ± 0.8 | -53.2 ± 0.8 | addition |
| CO[C@]1(N)C=C=C2CC[C@@H]2[C@@H]1C | 38.3 ± 0.8 | -19.7 ± 0.9 | [4+2] cycloaddition |

CP1CC1(N)O

| product | barrier (kcal/mol) | reaction energy (kcal/mol) | kind |
|---|---|---|---|
| CPCC(N)=O | 20.7 ± 0.4 | -27.4 ± 0.4 |  |
| CPCC(=N)O | 32.4 ± 0.4 | -14.8 ± 0.4 |  |
| CP(C)C(=N)O | 45.1 ± 0.4 | -17.3 ± 0.4 |  |
| CP1CC1=N.O | 63.0 ± 0.4 | +20.3 ± 0.4 | loss of water |